Computed barriers and reaction energies (electronic energies, gas phase; products in contact; ±2 kJ/mol)

FC(F)(F)C/[CH:1]=[N:2]\[OH2+:3] → FC(F)(F)C[C:1]#[NH+:2].[OH2:3] (loss of water): broken C1–H4, N2–O3; formed N2–H4; energy change -189 kJ/mol, Ea = 65 kJ/mol